Easiest reactions found, calculated (electronic energies, gas phase; reactants and products apart; closed-shell steps only; from a machine-learned potential)

From BrC/C=C/c1ccccc1

| product | reaction energy (kJ/mol) | barrier (kJ/mol) |
|---|---|---|
| C=C/C=C1/C=CC=CC1Br | 110 ± 3 | 208 ± 9 |
| Br/C=C\C=C1\C=CC=CC1 | 121 ± 3 | 362 ± 3 |
| Br/C=C\Cc1ccccc1 | 17 ± 3 | 369 ± 3 |
| BrCC1=CC12C=CCC=C2 | 272 ± 3 | 465 ± 4 |

From CN1CC(=S)C(=O)C1NO

| product | reaction energy (kJ/mol) | barrier (kJ/mol) |
|---|---|---|
| CNCC(=S)C(=O)/C=N\O | 20 ± 3 | 229 ± 3 |
| CNCC(=S)C(=O)/C=N/O | 9 ± 3 | 232 ± 3 |
| CN1CC(=S)C(=O)C1=N.O | -159 ± 3 | 237 ± 3 |
| CN1CC(=S)C(O)=C1NO | -50 ± 3 | 242 ± 3 |

From C=C=C(C)/C(=C\N)[SiH2]OC

| product | reaction energy (kJ/mol) | barrier (kJ/mol) |
|---|---|---|
| C=C/C(C)=C(\C=N)[SiH2]OC | -41 ± 3 | 106 ± 3 |
| CO[SiH2]c1c[nH]c(C)c1C | -193 ± 3 | 233 ± 3 |
| C.C=C=C=C(C=N)[SiH2]OC | 121 ± 3 | 331 ± 3 |

From CC1=C=CN=C1.O=C1N=CC1F

| product | reaction energy (kJ/mol) | barrier (kJ/mol) |
|---|---|---|
| CC1=C([C@@H]2N=C([O-])[C@H]2F)C=[N+]=C1 | -195 ± 9 | -8 ± 9 |
| CC1=C(C(=O)[N-]/C=C/F)C=[N+]=C1 | -301 ± 9 | 10 ± 9 |

From CC1=N[C@@](C)(S)[C@@H](C)CC1

| product | reaction energy (kJ/mol) | barrier (kJ/mol) |
|---|---|---|
| CC1=CCC(C)C(C)=N1.S | 73 ± 3 | 182 ± 3 |
| C=C1N=C(C)CCC1C.S | 78 ± 3 | 251 ± 9 |
| CCCC/C(C)=N\C(C)=S | 48 ± 3 | 314 ± 3 |

From O=C(O)C/C=C\CBr

| product | reaction energy (kJ/mol) | barrier (kJ/mol) |
|---|---|---|
| Br.C=C/C=C/C(=O)O | 57 ± 2 | 162 ± 3 |
| C=CCCBr.O=C=O | -22 ± 2 | 198 ± 2 |
| OC1(O)CC1/C=C/Br | 150 ± 2 | 239 ± 2 |
| C=C/C=C/Br.O=CO | 111 ± 2 | 293 ± 2 |
| OC(O)=C/C=C\CBr | 79 ± 2 | 303 ± 2 |
| C/C=C\CBr.O=C=O | -27 ± 2 | 310 ± 2 |

From C=CN(O)CCN(C)C

| product | reaction energy (kJ/mol) | barrier (kJ/mol) |
|---|---|---|
| CN(C)CC/N=C/CO | -135 ± 3 | 220 ± 3 |
| C/C=N/O.C=CN(C)C | 17 ± 3 | 239 ± 3 |
| C=C/N=C/CN(C)C.O | -98 ± 3 | 251 ± 3 |
| CN(C)CCN1CC1O | -88 ± 3 | 255 ± 10 |
| C=C=NCCN(C)C.O | -62 ± 3 | 299 ± 3 |

From Bn1cccc1O.C=NOC1=CC1

| product | reaction energy (kJ/mol) | barrier (kJ/mol) |
|---|---|---|
| BN1[C@@H]2C=C[C@@]1(O)[C@H]1C[C@@]21ON=C | -142 ± 4 | 56 ± 4 |
| BN1[C@@H]([C@@H]2C=C2ON=C)C=C[C@@H]1O | -48 ± 4 | 256 ± 4 |